Partners for COCOCCO: lowest calculated barriers found (electronic energies, gas phase; reactants and products apart; closed-shell steps only)

barrier and reaction energy in kcal/mol
dimethylborane → C=[O+][BH-](C)C.COCOC   95.0 ± 0.7   13.6 ± 0.7
hydroxyborane → BOCOC.OCCO   54.8 ± 0.7   3.8 ± 0.6
silane → COCOCCO[SiH3].[H][H]   40.2 ± 0.6   -14.5 ± 0.6
1,3-butadiene → C/C=C\CC(O)COCOC   56.9 ± 2.0   -20.8 ± 0.4
hydrogen sulfide → CO.OCCOCS   51.8 ± 0.6   1.2 ± 0.6